Computed reactions and barriers (gas phase, no zero-point energy; products apart; closed-shell steps only)

CCC[C@H:1]1[CH2:2][C@H:3](C)[NH:4]1>>CCC[CH:1]=[NH:4].C[CH:3]=[CH2:2]
broken C1–C2, C3–N4
Ea = 249 ± 9 kJ/mol, ΔE = 54 ± 2 kJ/mol

CCC[C@H:1]1[CH2:2][C@H:3](C)[NH:4]1>>CCC[CH:1]=[CH2:2].C[CH:3]=[NH:4]
broken C1–N4, C2–C3
Ea = 274 ± 9 kJ/mol, ΔE = 53 ± 2 kJ/mol

CC[CH2:1][C@H:2]1C[C@H](C)[NH:3]1>>CC/[CH:1]=[CH:2]\CC(C)[NH2:3]
broken C1–H4, C2–N3; formed N3–H4
Ea = 302 ± 3 kJ/mol, ΔE = -28 ± 2 kJ/mol

CC[CH2:1][C@@H:2]1C[C@@H](C)[NH:3]1>>CC1C[CH:2]=[N:3]1.CC[CH3:1]
broken C1–C2, N3–H4; formed C1–H4
Ea = 441 ± 2 kJ/mol, ΔE = 83 ± 2 kJ/mol

* * *

CC[C:1]1([PH2:2])CO[CH2:3]1>>CC[C:1]1=[PH2:2][CH2:3]OC1
broken C1–C3; formed P2–C3
Ea = 264 ± 9 kJ/mol, ΔE = 117 ± 2 kJ/mol

CC[C:1]1(P)[CH2:2][O:3][CH2:4]1>>CC[C:1](P)=[CH2:2].[O:3]=[CH2:4]
broken C1–C4, C2–O3
Ea = 271 ± 2 kJ/mol, ΔE = 31 ± 2 kJ/mol

CC[C:1]1([PH2:2])CO[CH2:3]1>>CC[C:1](CO[CH3:3])=[PH:2]
broken C1–C3, P2–H4; formed C3–H4
Ea = 321 ± 2 kJ/mol, ΔE = -10 ± 2 kJ/mol